Calculated reactions, lowest barriers found (electronic energies, gas phase; relative to separate molecules; products apart, ions in contact; closed-shell steps only)

Start: C=C/C(C)=C(\O)C=O
→ C/C=C(/C)C(=O)C=O: ΔE = 15 ± 1 kJ/mol, activation energy 156 ± 1 kJ/mol
→ C=C[C@@]1(C)C(=O)[C@H]1O: ΔE = 155 ± 1 kJ/mol, activation energy 163 ± 1 kJ/mol
→ C=CC(=C)/C(O)=C\O: ΔE = 85 ± 1 kJ/mol, activation energy 188 ± 2 kJ/mol
→ CC1=CCC1(O)C=O: ΔE = 56 ± 1 kJ/mol, activation energy 230 ± 1 kJ/mol
→ C/C=C(\C)C(=O)C=O: ΔE = 1 ± 1 kJ/mol, activation energy 288 ± 1 kJ/mol


Start: CCC1BNC=C1
→ CCC1=CC=[NH+][BH2-]1: ΔE = 61 ± 2 kJ/mol, activation energy 91 ± 2 kJ/mol
→ CCC1BN[C]C1: ΔE = 183 ± 2 kJ/mol, activation energy 269 ± 2 kJ/mol


Start: CC(OS(C)(=O)=O)C(F)(F)F.[CH2-][S+](C)C
→ C=S(=O)([O-])OC(C)C(F)(F)F.C[S+](C)C: ΔE = 16 ± 4 kJ/mol, activation energy 77 ± 4 kJ/mol


Start: C=C=C(C)C(=O)[C@@H]1C[C@H](S)O1
→ C=C=C(C)C(=O)C(O)CC=S: ΔE = -43 ± 3 kJ/mol, activation energy 158 ± 3 kJ/mol
→ C=C=C(C)C(=O)C(C)OC=S: ΔE = -54 ± 3 kJ/mol, activation energy 316 ± 3 kJ/mol


Start: C=C[C@@](C)(Cl)[C@@H](C)Cl
→ C/C=C(/C)Cl.C=CCl: ΔE = 103 ± 2 kJ/mol, activation energy 251 ± 2 kJ/mol


Start: NC(O)OC(=O)O
→ NC=O.O=C(O)O: ΔE = -1 ± 2 kJ/mol, activation energy 31 ± 2 kJ/mol
→ N=CO.O=C(O)O: ΔE = 44 ± 2 kJ/mol, activation energy 83 ± 2 kJ/mol
→ N.O=COC(=O)O: ΔE = 50 ± 2 kJ/mol, activation energy 182 ± 2 kJ/mol
→ NC(=O)O.O=CO: ΔE = -11 ± 2 kJ/mol, activation energy 209 ± 2 kJ/mol